Calculated reactions (gas phase, no zero-point energy; reactants and products apart; from a machine-learned potential)

C=[C:1]=NC(F)=[S:2].O=NC1C[C:4]1=[CH2:3] → C=[C:1]1N=C(F)[S:2][C@@:4]2(C[C@H]2N=O)[CH2:3]1 ([4+2] cycloaddition): formed C1–C3, S2–C4; ΔE -65.4 ± 0.8 kcal/mol; barrier 13.6 ± 0.8 kcal/mol

C=[C:1]=NC(F)=[S:2].O=NC1C[C:4]1=[CH2:3] → C=[C:1]1N=C(F)[S:2][CH2:3][C@@:4]12C[C@H]2N=O ([4+2] cycloaddition): formed C1–C4, S2–C3; ΔE -64.8 ± 0.8 kcal/mol; barrier 18.9 ± 0.8 kcal/mol

C=C=N[C:1](F)=[S:2].O=NC1C(=[CH2:3])[CH2:4]1 → C=C=N[C@@:1](F)([SH:2])[CH2:3]C1=[CH:4][C@H]1N=O (addition): broken C4–H5; formed C1–C3, S2–H5; ΔE -10.9 ± 0.8 kcal/mol; barrier 31.7 ± 0.9 kcal/mol

C=C1C[CH:3]1N=O.C=[C:1]=NC(F)=[S:2] → C=C1C[C:3]1(N=O)[C:1](=C)/N=C(/F)[SH:2] (addition): broken C3–H4; formed C1–C3, S2–H4; ΔE -33.5 ± 0.8 kcal/mol; barrier 33.3 ± 0.9 kcal/mol

C=C=N[C:1](F)=[S:2].O=N[CH:4]1CC1=[CH2:3] → C=C=N[CH:1](F)[S:2][CH2:3]C1=[C:4](N=O)C1 (addition): broken C4–H5; formed C1–H5, S2–C3; ΔE 4.8 ± 0.8 kcal/mol; barrier 43.9 ± 0.8 kcal/mol

C[C:1]#C[N:2](S)[OH:3] → C[C:1](=C=[N:2]S)[OH:3] ([1,3] shift of a group): broken N2–O3; formed C1–O3; ΔE -47.1 ± 0.4 kcal/mol; barrier 39.3 ± 2.1 kcal/mol

CC#C[N:1]([OH:2])[SH:3] → CC#C[N:1]=[S:3].[OH2:2] (loss of water): broken N1–O2, S3–H4; formed O2–H4; ΔE -16.4 ± 2.0 kcal/mol; barrier 39.8 ± 0.4 kcal/mol

CC#[C:1][N:2](S)[OH:3] → CC#[CH:1].S[N:2]=[O:3] (fragmentation): broken C1–N2, O3–H4; formed C1–H4; ΔE 3.7 ± 0.4 kcal/mol; barrier 80.6 ± 2.1 kcal/mol

CC(=N/[N:2]=C(\C)Cl)[CH3:1] → CC([N-]/[NH+:2]=C(\C)Cl)=[CH2:1] ([1,4] hydrogen shift): broken C1–H3; formed N2–H3; ΔE 28.7 ± 0.6 kcal/mol; barrier 42.8 ± 0.6 kcal/mol

C[C:1](C)=N/N=[C:2](\C)Cl → C[C:1]1(C)N=N[C:2]1(C)Cl (ring closure (ring of 4)): formed C1–C2; ΔE 13.8 ± 0.6 kcal/mol; barrier 49.9 ± 0.6 kcal/mol

CC/C(N=[CH2:1])=[C:2](/C)N(C)C → CCC1=N[CH2:1][C:2]1(C)N(C)C (ring closure (ring of 4)): formed C1–C2; ΔE -1.1 ± 0.7 kcal/mol; barrier 31.4 ± 0.7 kcal/mol

CC/C(N=[CH2:1])=C(\N(C)C)[CH3:2] → CC/C(=N/[CH3:1])C(N(C)C)=[CH2:2] ([1,5] hydrogen shift): broken C2–H3; formed C1–H3; ΔE -6.3 ± 0.7 kcal/mol; barrier 38.3 ± 0.7 kcal/mol

C/C(N(C)C)=[C:2](\N=[CH2:1])[CH2:3][CH3:4] → CC(N(C)C)=[C:2]=N[CH3:1].[CH2:3]=[CH2:4] (loss of ethylene): broken C2–C3, C4–H5; formed C1–H5; ΔE 33.2 ± 0.7 kcal/mol; barrier 67.7 ± 0.7 kcal/mol

CN(C)/[C:3](C)=C(\C[CH3:2])N=[CH2:1] → CN(C)[C:3]1(C)/C(=N/[CH3:1])C[CH2:2]1 (rearrangement): broken C2–H4; formed C1–H4, C2–C3; ΔE -0.4 ± 0.7 kcal/mol; barrier 69.0 ± 2.1 kcal/mol

C[CH:1]([NH2:2])[S:3]CCC=S → C[CH:1]=[NH:2].S=CCC[SH:3] (fragmentation): broken C1–S3, N2–H4; formed S3–H4; ΔE 19.0 ± 0.6 kcal/mol; barrier 46.1 ± 0.6 kcal/mol

N[CH:2]([CH3:1])[S:3]CCC=S → N[CH:2]=[CH2:1].S=CCC[SH:3] (fragmentation): broken C1–H4, C2–S3; formed S3–H4; ΔE 22.0 ± 0.6 kcal/mol; barrier 51.1 ± 0.6 kcal/mol

CC(N)[S:1][CH2:2]C[CH:3]=[S:4] → CC(N)[S+:1]1[CH-:2]C[CH2:3][S:4]1 (rearrangement): broken C2–H5; formed S1–S4, C3–H5; ΔE 21.0 ± 0.6 kcal/mol; barrier 56.0 ± 0.6 kcal/mol

CC(SCC[CH:2]=[S:3])[NH2:1] → CC1SCC[CH2:2][S:3][NH:1]1 (rearrangement): broken N1–H4; formed N1–S3, C2–H4; ΔE -6.1 ± 0.6 kcal/mol; barrier 59.0 ± 0.6 kcal/mol

CC(N)S[CH2:1][CH2:2][CH:3]=S → CC(N)S[CH:1]=[CH2:2].S=[CH2:3] (fragmentation): broken C1–H4, C2–C3; formed C3–H4; ΔE 28.2 ± 0.6 kcal/mol; barrier 61.1 ± 0.6 kcal/mol

S=CCCS[CH:2]([CH3:1])[NH2:3] → S=CCCS[CH:2]=[CH2:1].[NH3:3] (loss of ammonia): broken C1–H4, C2–N3; formed N3–H4; ΔE 17.8 ± 0.6 kcal/mol; barrier 71.8 ± 0.6 kcal/mol

C[N:4]1/C(=[CH:3]/F)CC[N:2]1[CH3:1] → C/[N:4]=C(/CC[N:2]=[CH2:1])[CH2:3]F (rearrangement): broken C1–H5, N2–N4; formed C3–H5; ΔE -12.4 ± 0.7 kcal/mol; barrier 48.1 ± 0.7 kcal/mol

C[N:1]1CC/C(=C\F)[N:2]1[CH3:3] → C[NH:1]CC/C(=C\F)[N:2]=[CH2:3] (rearrangement): broken N1–N2, C3–H4; formed N1–H4; ΔE -7.4 ± 0.6 kcal/mol; barrier 65.4 ± 0.7 kcal/mol

C[N:3]1/C(=C/F)CC[N:2]1[CH3:1] → C[NH:3]/C(=C/F)CC[N:2]=[CH2:1] (rearrangement): broken C1–H4, N2–N3; formed N3–H4; ΔE -11.7 ± 0.6 kcal/mol; barrier 70.3 ± 0.7 kcal/mol

C[N:1]1[CH2:2][CH2:3]/C(=[CH:4]\F)[N:5]1C → C/[N:5]=C1/[CH2:3][CH:4]1F.C[N:1]=[CH2:2] (fragmentation): broken N1–N5, C2–C3; formed C3–C4; ΔE 34.0 ± 0.6 kcal/mol; barrier 75.5 ± 2.1 kcal/mol

CN1N(C)/[C:2](=[CH:3]/F)C[CH2:1]1 → CN1N(C)[C@:2]2([CH2:3]F)C[C@H:1]12 (rearrangement): broken C1–H4; formed C1–C2, C3–H4; ΔE 29.7 ± 0.6 kcal/mol; barrier 94.2 ± 2.1 kcal/mol